Calculated relative energies of isomers, kcal/mol (electronic energies, gas phase; best shapes found; machine-learned potential, ±0.5 kcal/mol)

C=C(CC)NBC  0.0
CCC1(C)BNC1  14.5
C=[N+]1[BH-](C)C1CC  43.1
CCC12C[NH+]1[BH-]2C  43.4

---

C=C(Br)COC(=O)F  0.0
C=C(F)COC(=O)Br  7.9
C=C(CF)OC(=O)Br  11.6
C=C1COC(F)(Br)O1  13.7
F[C@]12OC[C@@]1(CBr)O2  49.2

---

C=NC(C)(Br)CC  0.0
CC/C(CBr)=N/C  4.7
CCC1(Br)CN1C  19.7